Calculated reactions, lowest barriers found (gas phase, electronic energies; closed-shell steps only; machine-learned potential)

reactant: CCC1(C)CCSCS1
product: CC/C(C)=C/CSCS
barrier: 72.6 ± 0.6 kcal/mol
reaction energy: 19.0 ± 0.6 kcal/mol

reactant: CCC1(C)CCSCS1
product: C=CC(C)(CC)SCS
barrier: 76.0 ± 2.1 kcal/mol
reaction energy: 23.0 ± 0.6 kcal/mol

reactant: CCC1(C)CCSCS1
product: CC1(C)CCSCSC1
barrier: 92.6 ± 0.6 kcal/mol
reaction energy: 3.4 ± 0.6 kcal/mol

reactant: CCC1(C)CCSCS1
product: [CH2-][S+]1C(S)CC1(C)CC
barrier: 101.1 ± 2.1 kcal/mol
reaction energy: 57.3 ± 0.7 kcal/mol

reactant: C=C(Cl)OCC(C)=O
product: C=C(C)OCC(=O)Cl
barrier: 43.4 ± 0.6 kcal/mol
reaction energy: -7.8 ± 0.6 kcal/mol

reactant: C=C(Cl)OCC(C)=O
product: C[C@]12CO[C@](Cl)(C1)O2
barrier: 46.1 ± 0.6 kcal/mol
reaction energy: 8.3 ± 0.6 kcal/mol

reactant: C=C(Cl)OCC(C)=O
product: C=C(Cl)O/C=C(\C)O
barrier: 69.7 ± 0.6 kcal/mol
reaction energy: 11.6 ± 0.6 kcal/mol

reactant: C=C(Cl)OCC(C)=O
product: C=C(O)COC(=C)Cl
barrier: 71.5 ± 0.6 kcal/mol
reaction energy: 12.2 ± 0.6 kcal/mol

reactant: C=C(Cl)OCC(C)=O
product: C=C1COC(Cl)CO1
barrier: 72.7 ± 0.6 kcal/mol
reaction energy: 2.6 ± 0.6 kcal/mol

reactant: C=C(Cl)OCC(C)=O
product: C=C(Cl)[OH+]/C=C(/C)[O-]
barrier: 85.4 ± 0.6 kcal/mol
reaction energy: 72.1 ± 0.6 kcal/mol